Calculated start, saddle point and product (gas phase, electronic energies; from a machine-learned potential, ±4 kJ/mol)

Oc1cc(-c2cccs2)ccn1 → O=c1cc(-c2cccs2)cc[nH]1 (hydrogen shift)

Start (Å)
O -2.706 0.299 2.627
C -2.196 -0.151 1.463
N -2.967 -0.928 0.722
C -2.447 -1.372 -0.431
C -1.174 -1.063 -0.868
C -0.367 -0.241 -0.067
C -0.894 0.222 1.130
C 0.991 0.128 -0.471
C 1.705 1.242 -0.110
C 2.994 1.290 -0.699
C 3.240 0.208 -1.496
S 1.911 -0.867 -1.533
H -3.594 -0.071 2.688
H -3.093 -2.001 -1.027
H -0.820 -1.435 -1.817
H -0.324 0.835 1.810
H 1.306 2.012 0.534
H 3.701 2.090 -0.547
H 4.130 -0.016 -2.058

Saddle point (Å), 158 kJ/mol above the start
O -3.227 -0.016 2.186
C -2.372 -0.067 1.228
N -3.091 -0.342 0.114
C -2.526 -0.466 -1.093
C -1.165 -0.317 -1.225
C -0.381 -0.026 -0.082
C -0.983 0.110 1.161
C 1.070 0.129 -0.207
C 2.022 -0.012 0.772
C 3.340 0.211 0.301
C 3.369 0.522 -1.030
S 1.803 0.542 -1.710
H -3.956 -0.294 1.061
H -3.174 -0.688 -1.929
H -0.704 -0.441 -2.192
H -0.422 0.363 2.046
H 1.785 -0.291 1.787
H 4.222 0.140 0.915
H 4.227 0.744 -1.643

Product (Å), 3 kJ/mol from the start
O -3.006 0.045 2.418
C -2.405 -0.048 1.359
N -3.097 -0.326 0.180
C -2.519 -0.450 -1.047
C -1.182 -0.309 -1.202
C -0.381 -0.020 -0.048
C -0.980 0.113 1.172
C 1.070 0.127 -0.183
C 2.026 -0.011 0.793
C 3.341 0.213 0.316
C 3.367 0.515 -1.017
S 1.798 0.528 -1.692
H -4.092 -0.432 0.290
H -3.187 -0.671 -1.864
H -0.737 -0.432 -2.176
H -0.416 0.365 2.057
H 1.791 -0.285 1.811
H 4.226 0.147 0.929
H 4.222 0.733 -1.633

Changing bonds at start, saddle and product (Å; atoms numbered as listed): O1–H13 0.96, 1.37, 2.44; N3–H13 2.23, 1.28, 1.01